Loss of fluoromethane: 10 computed examples (gas phase, no zero-point energy; closed-shell steps only; from a machine-learned potential)

barrier in kJ/mol
C[O+](COCCCO)[B-](F)(F)F>>CF.OCCCOCOB(F)F  281 ± 4
COC[NH2+]CF>>CF.COC=[NH2+]  322 ± 2
COCOC(O)(F)OC>>CF.COCOC(=O)O  329 ± 3
CSC(F)NS>>CF.S=CNS  338 ± 2
C=C(CCC)C(S)(Cl)CF>>C=C(CCC)C(=S)Cl.CF  351 ± 9
COCC(CN)CCF>>C=C(CN)COC.CF  392 ± 3
CC[C@](C)(F)[C@H](C)CF>>C=CC(C)(F)CC.CF  393 ± 9
NCC(O)CF>>CF.NCC=O  406 ± 2
CC(CN)CF>>C=CCN.CF  448 ± 2
C[C@H](CO)[C@@H](O)CF>>CC(C=O)CO.CF  458 ± 2